Calculated reactions, lowest barriers found (electronic energies, gas phase; products apart; closed-shell steps only)

**C[B-]12[NH2+]C1([SiH3])CNC2N**

| product | barrier (kJ/mol) | reaction energy (kJ/mol) | kind |
|---|---|---|---|
| C[BH-]1[NH+]=C([SiH3])CNC1N | 210 ± 3 | 18 ± 3 |  |
| CB1N[C@H]([SiH3])CN[C@H]1N | 217 ± 3 | -106 ± 3 |  |
| C[B-]12C(N)NCC13[SiH2][NH+]23.[H][H] | 303 ± 3 | 142 ± 3 | loss of hydrogen |
| C=NC(N)[B-]1(C)[NH2+]C1[SiH3] | 330 ± 3 | 50 ± 3 |  |
| C[B-]12[NH2+]C([SiH3])CN1C2N | 338 ± 3 | 21 ± 3 |  |

* * *

**NCC1CN(C=O)CO1**

| product | barrier (kJ/mol) | reaction energy (kJ/mol) | kind |
|---|---|---|---|
| [NH3+]C[C-]1CN(C=O)CO1 | 298 ± 3 | 286 ± 3 | [1,3] hydrogen shift |
| C=O.NCC1C=NCO1 | 368 ± 3 | 147 ± 3 | loss of formaldehyde |
| NC/C=C\N(C=O)CO | 376 ± 3 | 32 ± 3 |  |
| COC(CN)CN=C=O | 392 ± 3 | 25 ± 3 |  |

* * *

**CC(=O)/C(C)=C(/Cl)CO**

| product | barrier (kJ/mol) | reaction energy (kJ/mol) | kind |
|---|---|---|---|
| C/C(O)=C(C)/C(Cl)=C/O | 130 ± 3 | 7 ± 3 | [1,5] hydrogen shift |
| C/C(O)=C(C)/C(Cl)=C\O | 144 ± 3 | 13 ± 3 | [1,5] hydrogen shift |
| CC1=C(C)[C@H](Cl)[C@H](O)O1 | 254 ± 3 | -47 ± 3 |  |

* * *

**CN1CCN/C(=C/F)C1=O**

| product | barrier (kJ/mol) | reaction energy (kJ/mol) | kind |
|---|---|---|---|
| CN1CCN=C(CF)C1=O | 250 ± 3 | -39 ± 3 | [1,3] hydrogen shift |
| C[N+]1=CCNC(CF)=C1[O-] | 289 ± 3 | 116 ± 3 | [1,5] hydrogen shift |
| C=CN(C)C(=O)C(=N)CF | 307 ± 3 | 16 ± 3 |  |
| CN1[CH-]C[NH2+]/C(=C/F)C1=O | 313 ± 3 | 296 ± 3 | hydrogen shift |
| C=CNC(=C/F)/C(O)=N/C | 361 ± 3 | 99 ± 3 |  |
| C=N/C(=C/F)C(=O)N(C)C | 469 ± 3 | 63 ± 3 |  |

* * *

**C[BH-](C)[S+]1CC1[Si](C)(C)C**

| product | barrier (kJ/mol) | reaction energy (kJ/mol) | kind |
|---|---|---|---|
| C=C[Si](C)(C)C.CB(C)S | 113 ± 3 | -63 ± 3 |  |
| C[BH-](C)/[S+]=C\C[Si](C)(C)C | 221 ± 9 | 1 ± 3 |  |
| C=C([SH+][BH-](C)C)[Si](C)(C)C | 256 ± 3 | 26 ± 3 |  |
| C=[Si](C)C.C[BH-](C)[S+]1CC1 | 305 ± 3 | 237 ± 3 |  |
| C.C=[Si](C)C1C[S+]1[BH-](C)C | 414 ± 3 | 228 ± 3 | loss of methane |

* * *

**CCSC(C)(N)CSC**

| product | barrier (kJ/mol) | reaction energy (kJ/mol) | kind |
|---|---|---|---|
| CCS.CSCC(C)=N | 198 ± 3 | 61 ± 3 |  |
| CCSC(C)([NH3+])[CH-]SC | 276 ± 3 | 242 ± 3 | [1,3] hydrogen shift |
| CC[NH2+]C(C)([S-])CSC | 289 ± 3 | 73 ± 3 | [1,3] shift of a group |
| C=C.CSCC(C)(N)S | 297 ± 3 | 102 ± 3 | loss of ethylene |
| C=C(CSC)SCC.N | 339 ± 3 | 65 ± 3 | loss of ammonia |
| C.CCSC(=N)CSC | 435 ± 3 | 35 ± 3 | loss of methane |